Computed barriers and reaction energies (electronic energies, gas phase; products apart; closed-shell steps only; ±0.6 kcal/mol)

reactant: CC(=[O:1])[C:2]1(C(=O)F)[CH2:3][NH:4]1
product: C/C([OH:1])=[C:2](\C(=O)F)[N:4]=[CH2:3]
bonds: broken C2–C3, N4–H5; formed O1–H5
barrier: 50 kcal/mol
reaction energy: -8 kcal/mol

reactant: O=C(F)C1(C([CH3:1])=[O:2])CN1
product: O=C(F)C1(C(=[CH2:1])[OH:2])CN1
bonds: broken C1–H3; formed O2–H3
barrier: 70 kcal/mol
reaction energy: 13 kcal/mol

reactant: CC(=O)C1([C:1](F)=[O:2])C[NH:3]1
product: CC(=O)[C@]12C[N:3]1[C@:1]2(F)[OH:2]
bonds: broken N3–H4; formed C1–N3, O2–H4
barrier: 70 kcal/mol
reaction energy: 34 kcal/mol

reactant: CC(=O)C1([C:1](=O)[F:2])C[NH:3]1
product: CC(=O)C12C[N:3]1[C:1]2=O.[FH:2]
bonds: broken C1–F2, N3–H4; formed C1–N3, F2–H4
barrier: 72 kcal/mol
reaction energy: 42 kcal/mol

reactant: O=[C:2]([CH3:1])[C:3]1(C(F)=[O:4])CN1
product: F/C(=[C:3]1/CN1)[OH:4].O=[C:2]=[CH2:1]
bonds: broken C1–H5, C2–C3; formed O4–H5
barrier: 78 kcal/mol
reaction energy: 68 kcal/mol

reactant: F[C:3](C1(C([CH3:1])=[O:2])CN1)=[O:4]
product: F[C@:3]1([OH:4])[C@@]2(CN2)C(=[CH2:1])[O:2]1
bonds: broken C1–H5; formed O2–C3, O4–H5
barrier: 79 kcal/mol
reaction energy: 34 kcal/mol

reactant: CCC(F)(ON)/[N:1]=C/[NH2:2]
product: CCC(F)(ON)[NH:1]C=[NH:2]
bonds: broken N2–H3; formed N1–H3
barrier: 47 kcal/mol
reaction energy: 3 kcal/mol

reactant: CCC(F)(O[NH2:3])/[N:1]=[CH:2]/N
product: CC[C@]1(F)O[NH:3][C@H:2](N)[NH:1]1
bonds: broken N3–H4; formed N1–H4, C2–N3
barrier: 57 kcal/mol
reaction energy: -6 kcal/mol

reactant: CC[C:1](F)(/N=[CH:2]/N)[O:3][NH2:4]
product: CC/[C:1](F)=N/[CH2:2]N.[O:3]=[NH:4]
bonds: broken C1–O3, N4–H5; formed C2–H5
barrier: 57 kcal/mol
reaction energy: 41 kcal/mol

reactant: CC[C:1](F)(/N=[CH:2]/N)[O:3][NH2:4]
product: CC/[C:1](F)=N\[CH2:2]N.[O:3]=[NH:4]
bonds: broken C1–O3, N4–H5; formed C2–H5
barrier: 65 kcal/mol
reaction energy: 44 kcal/mol